Calculated reaction energies (electronic energies, gas phase; reactants and products apart; closed-shell steps only; ±2 kJ/mol)

# CC=C(C)C.CCOC#CBr
- C=CC(C)(C)/C(=C/Br)OCC: ΔE -206 kJ/mol

# CCONCCBO
- CCO.N=CCBO: ΔE -96 kJ/mol

# C=C(Br)N1COCC(P)S1
- Br[C@H]1CP[C@@H]2COCN1S2: ΔE -90 kJ/mol
- C[C-](Br)[N+]1=COCC(P)S1: ΔE 168 kJ/mol
- C=C(Br)N(P)COCC=S: ΔE 44 kJ/mol
- C=C(Br)NCOCC(P)=S: ΔE 23 kJ/mol
- C=C(Br)N(S)CO/C=C/P: ΔE 82 kJ/mol
- Br[C@H]1CP[C@H]2COCN1S2: ΔE -89 kJ/mol

# CCC1(F)C=CCO1
- CCc1ccco1.F: ΔE 6 kJ/mol
- CCC1=C=CCO1.F: ΔE 281 kJ/mol
- C=C.FC1=CCCO1: ΔE 152 kJ/mol
- C/C=C(F)/C=C\CO: ΔE 80 kJ/mol
- CC/C(F)=C/CC=O: ΔE 33 kJ/mol
- CC.Fc1ccco1: ΔE 74 kJ/mol

# CC1=CC(Br)N1S
- CC(/C=C/Br)=N\S: ΔE -75 kJ/mol
- CC(/C=C\Br)=N\S: ΔE -65 kJ/mol
- CC1(Br)C=CN1S: ΔE 13 kJ/mol
- CC1=N[C@H](Br)[C@H]1S: ΔE -78 kJ/mol
- CC1=CC(Br)=N1.S: ΔE 154 kJ/mol
- CC1=[N+](S)[C-](Br)C1: ΔE 139 kJ/mol
- CC1=CC=N1.SBr: ΔE 181 kJ/mol

# CNCC(C)C1=CCC1
- C=CC(=C)C(C)CNC: ΔE -33 kJ/mol
- C#CC(C)CNC.C=C: ΔE 135 kJ/mol
- C=NC.CCC1=CCC1: ΔE 84 kJ/mol
- C[C@H]1CN(C)[C@@H]2CC[C@@H]12: ΔE 28 kJ/mol